Easiest reactions found, calculated (gas phase, no zero-point energy; reactants and products apart; closed-shell steps only; ±0.8 kcal/mol)

Reactions of C=C(N)C(=O)C(O)C(=N)CS
→ C=C(N)[C@]1(O)SCC(=N)[C@H]1O: barrier 36.7 kcal/mol   ΔE -5.7 kcal/mol
→ CC(=[NH2+])/C([O-])=C(/O)C(=N)CS: barrier 51.1 kcal/mol   ΔE 1.2 kcal/mol
→ CC(=N)C(=O)C(O)C(=N)CS: barrier 67.9 kcal/mol   ΔE -1.2 kcal/mol
→ N=C1CN[C@H](CS)[C@H](O)C1=O: barrier 73.8 kcal/mol   ΔE -1.9 kcal/mol
→ C=C(N)C(=O)C(O)C#N.CS: barrier 102.8 kcal/mol   ΔE 13.8 kcal/mol
Reactions of N#CCP.N=C1CSCS1
→ N#CCPC1(N)CSCS1: barrier 33.8 kcal/mol   ΔE -15.9 kcal/mol
→ N=C(CP)/N=C1/CSCS1: barrier 51.8 kcal/mol   ΔE -10.5 kcal/mol
→ N#CCPNC1CSCS1: barrier 55.3 kcal/mol   ΔE -22.3 kcal/mol
Reactions of C[C@]1(CF)C[C@@H]1F
→ C=C(F)C(C)CF: barrier 69.0 kcal/mol   ΔE -9.9 kcal/mol
→ C/C(F)=C(/C)CF: barrier 70.3 kcal/mol   ΔE -12.0 kcal/mol
Reactions of NC1=C(CF)CCC1
→ C=C1CCCC1=N.F: barrier 29.2 kcal/mol   ΔE 9.3 kcal/mol